Isomers, calculated energies in kJ/mol (electronic energies, gas phase; best shapes found; machine-learned potential, ±2 kJ/mol)

| isomer | energy |
|---|---|
| O=C(CCF)C1CN1 | 0 |
| O/C(=C\CF)C1CN1 | 38 |
| C=[NH+][CH-]/C(O)=C/CF | 99 |

---

| isomer | energy |
|---|---|
| C[C@@H]1[C@@H](C)OCO[C@H]1C | 0 |
| CC1[C@H](C)OCO[C@H]1C | 12 |
| CC[C@]1(C)OCO[C@@H]1C | 18 |
| C/C=C(\C)C(C)OCO | 55 |

---

| isomer | energy |
|---|---|
| C/N=C/C1CC1=N | 0 |
| C=CN(C)C1=NC1 | 2 |
| CN1C=C/C1=C\N | 11 |
| C/N=C/CC1=NC1 | 13 |
| C/N=C/C=C1\CN1 | 15 |
| C/N=C/C=C1/CN1 | 21 |
| CN1C=CC12CN2 | 70 |

---

| isomer | energy |
|---|---|
| CC(F)/C=C(/CCl)CBr | 0 |
| C/C(=C(/Br)CCl)C(C)F | 1 |
| CC(F)CC/C(Br)=C/Cl | 6 |
| C[C@H](F)[C@H]1CC[C@@]1(Cl)Br | 12 |
| C[C@H](F)[C@H]1C[C@]1(Br)CCl | 28 |